[4+2] cycloaddition, calculated (gas phase, no zero-point energy; relative to separate molecules; from a machine-learned potential)

barrier, reaction energy in kJ/mol
C#CN1CCN1.NCC1=C(N=S)OO1 → NCC12C=C(N3CCN3)SN=C1OO2: 17 ± 9, -344 ± 9
CC(=O)/N=C/N.O=C1NOC2=C1C2 → CC1=N[C@@H](N)[C@@]23C[C@]2(O1)C(=O)NO3: 38 ± 4, -260 ± 4
C1=C(N2NO2)C1.N/N=C1\C2=CC21 → NN1C2=C3[C@@H]2[C@H]3[C@@]2(N3NO3)C[C@@H]12: 50 ± 4, -103 ± 4
C=C/C=C1/CN1.O=C(O)C(=O)Cl → O=C(O)[C@@]1(Cl)OCC=C[C@]12CN2: 101 ± 4, -129 ± 4
C=C(Cl)C(C)Cl.O=C/C=C\CF → C[C@@H](Cl)[C@]1(Cl)C[C@@H](CF)C=CO1: 104 ± 4, -139 ± 4
C=C(Cl)C(C)Cl.O=C/C=C\CF → C[C@@H](Cl)[C@@]1(Cl)COC=C[C@@H]1CF: 135 ± 4, -119 ± 4
C=C1CNN1O.ClC#CC12[CH-][S+]1O2 → ON1NCC12CC1[S+]3OC13[C-]=C2Cl: 135 ± 4, -121 ± 4
C=C(Cl)C(C)Cl.O=C/C=C\CF → C[C@@H](Cl)[C@@]1(Cl)COC=C[C@H]1CF: 145 ± 4, -120 ± 4
C=C(C)CSS.C=C1C(=O)C1C → C[C@@H]1C2=C1O[C@@](C)(CSS)CC2: 146 ± 4, -50 ± 4
C=CC(C)OP.S=C=C1C=CS1 → C[C@@H](OP)[C@H]1CC(=S)C2=C[C@H]1S2: 153 ± 4, -1 ± 4
O=C=C=C=S.OC/C=C\Br → O=C1C#CS[C@@H](CO)[C@H]1Br: 157 ± 3, 54 ± 3